Lowest calculated barriers found (electronic energies, gas phase; products apart; closed-shell steps only; ±0.5 kcal/mol)

{"reactant": "CC/C=C(/C)NC", "reactions_kcal_mol": [{"product": "CCC/C(C)=N/C", "barrier": 63.4, "reaction_energy": -4.3, "type": "[1,3] hydrogen shift"}, {"product": "C/C=C\\C(C)=N\\C.[H][H]", "barrier": 63.9, "reaction_energy": 31.6, "type": "loss of hydrogen"}, {"product": "C.C=C/C(C)=N/C", "barrier": 66.1, "reaction_energy": 14.9, "type": "loss of methane"}]}